Calculated reactions (electronic energies, gas phase; closed-shell steps only; machine-learned potential, ±0.9 kcal/mol)

O=C(CC[c:2]1cccc[cH:3]1)[CH2:1]C#[N:4]>>O=C1CC[C:2]2(C=CC=C[CH2:3]2)[N:4]=C=[CH:1]1
broken C1–H5; formed C2–N4, C3–H5
Ea = 71 kcal/mol; reaction energy +54 kcal/mol